Calculated reaction energies (gas phase, electronic energies; relative to separate molecules; products apart, ions in contact; machine-learned potential)

{"reactant": "BO.C[Si](C)(C)C1=CC(=O)NC1=O", "reactions_kj_mol": [{"product": "C[Si](C)(C)C1(BO)CC(=O)NC1=O", "reaction_energy": -175, "error": 4, "type": "addition"}, {"product": "C[Si](C)(C)C1C=C(OBO)NC1=O", "reaction_energy": -163, "error": 4, "type": "addition"}, {"product": "C[Si](C)(C)C1=C(OBO)NC(=O)C1", "reaction_energy": -164, "error": 4, "type": "addition"}]}
{"reactant": "CSC(C#CS)ON", "reactions_kj_mol": [{"product": "CS.NOC=C=C=S", "reaction_energy": 50, "error": 2, "type": "loss of methanethiol"}, {"product": "C=S.NOC=C=CS", "reaction_energy": 111, "error": 2}, {"product": "CSC=C=CS.N=O", "reaction_energy": 90, "error": 2}, {"product": "CSC(C=C=S)ON", "reaction_energy": -58, "error": 2}, {"product": "CSC(=C=[C-]S)O[NH3+]", "reaction_energy": 231, "error": 2, "type": "[1,3] hydrogen shift"}]}
{"reactant": "CSCON=S.N[C@@]1(F)C2=C[C@@H]21", "reactions_kj_mol": [{"product": "CSCONSN[C@@]1(F)C2=C[C@@H]21", "reaction_energy": -48, "error": 4, "type": "addition"}]}
{"reactant": "C=C=C(Br)/C(N)=N\\CC", "reactions_kj_mol": [{"product": "C=C/C(Br)=C(N)\\N=C\\C", "reaction_energy": -73, "error": 3, "type": "[1,5] hydrogen shift"}, {"product": "C=C/C(Br)=C(N)\\N=C/C", "reaction_energy": -69, "error": 3, "type": "[1,5] hydrogen shift"}, {"product": "CC#CC(N)=[N+]=CC.[Br-]", "reaction_energy": 13, "error": 3, "type": "loss of bromide"}, {"product": "C=C=C(Br)C(=N)NCC", "reaction_energy": -13, "error": 3, "type": "[1,3] hydrogen shift"}, {"product": "Br.C=C=C=C(N)/N=C/C", "reaction_energy": 101, "error": 3, "type": "loss of hydrogen bromide"}, {"product": "C#C/C(Br)=C(/N)NCC", "reaction_energy": 3, "error": 3, "type": "[1,5] hydrogen shift"}, {"product": "C=C=CC(N)(Br)/N=C/C", "reaction_energy": 2, "error": 3}]}
{"reactant": "CC1N=CC(F)(F)N1", "reactions_kj_mol": [{"product": "CC1N=CC(F)=N1.F", "reaction_energy": 42, "error": 2, "type": "loss of hydrogen fluoride"}, {"product": "C/C=N/C(F)C(=N)F", "reaction_energy": 60, "error": 2}, {"product": "Cc1ncc(F)[nH]1.F", "reaction_energy": 9, "error": 2, "type": "loss of hydrogen fluoride"}, {"product": "CC1N=C=C(F)N1.F", "reaction_energy": 302, "error": 2, "type": "loss of hydrogen fluoride"}, {"product": "C=C/N=C\\C(N)(F)F", "reaction_energy": 81, "error": 2}, {"product": "[C-]#[N+]C(C)NC(F)F", "reaction_energy": 86, "error": 2}]}
{"reactant": "C1=CCC=C1.O=C1C=CC(=O)N1", "reactions_kj_mol": [{"product": "O=C1NC(=O)[C@H]2[C@@H]1[C@H]1C=C[C@@H]2C1", "reaction_energy": -137, "error": 4, "type": "[4+2] cycloaddition"}, {"product": "O=C1C=CC(OC2C=CCC2)=N1", "reaction_energy": 24, "error": 4, "type": "addition"}, {"product": "O=C1NC2=C[C@@H]1[C@H]1C=CC[C@H]1O2", "reaction_energy": 216, "error": 4, "type": "[4+2] cycloaddition"}]}
{"reactant": "NCC#[O+]", "reactions_kj_mol": [{"product": "[NH2+]=CC=O", "reaction_energy": -32, "error": 1, "type": "[1,2] hydrogen shift"}, {"product": "[NH2+]=C1CO1", "reaction_energy": 21, "error": 1}, {"product": "OC1=[NH+]C1", "reaction_energy": 76, "error": 1}]}
{"reactant": "C=P.COC1=CC(=O)NC1=O", "reactions_kj_mol": [{"product": "CO[C@@]12PC[C@@H]1C(=O)NC2=O", "reaction_energy": -112, "error": 3, "type": "[2+2] cycloaddition"}, {"product": "COC1=CC(=O)N=C1OPC", "reaction_energy": -60, "error": 3, "type": "addition"}, {"product": "COC1=CC(OPC)=NC1=O", "reaction_energy": -54, "error": 3, "type": "addition"}, {"product": "C=P[C@@H]1C(=O)NC(=O)[C@H]1OC", "reaction_energy": -91, "error": 3, "type": "addition"}, {"product": "COC12C=C(NC1=O)OPC2", "reaction_energy": 97, "error": 3, "type": "[4+2] cycloaddition"}, {"product": "COC1=CC(=O)N(PC)C1=O", "reaction_energy": -143, "error": 3, "type": "addition"}, {"product": "COC1=C2NC(=O)C1PCO2", "reaction_energy": 145, "error": 3, "type": "[4+2] cycloaddition"}]}